[1,5] shift of a group, calculated barrier and reaction energy (gas phase, electronic energies; closed-shell steps only; machine-learned potential)

(barrier, reaction energy; kcal/mol)
C=CC(=C=NC)OCC(=O)F → CC/C=C(\C#N)OCC(=O)F: 44.6 ± 2.1, -32.6 ± 0.8
CC(=O)CC1C[OH+]1 → CC1=[O+]CC(O)C1: 4.1 ± 0.3, -36.9 ± 0.3
CCOC1=NN=CC1(N)Cl → CCOC1=C(Cl)C(N)N=N1: 60.9 ± 0.7, 12.2 ± 0.7
N=CC1=CC(=S)CO1 → N=CC(=O)/C=C1\CS1: 32.1 ± 0.6, 16.5 ± 0.6
C=C(F)/C(N)=C(/C)CS → C=C(C)/C(N)=C(\F)CS: 52.4 ± 0.9, 3.3 ± 0.6
O=C(O)CC1C[OH+]1 → OC1COC(=[OH+])C1: 19.0 ± 0.3, -17.8 ± 0.3